Computed reactions and their energies (electronic energies, gas phase; reactants and products apart; machine-learned potential)

CC1(Cl)NCNC1=O

| product | reaction energy (kcal/mol) |
|---|---|
| CC1=NCNC1=O.Cl | 7.4 ± 0.6 |
| CC1(Cl)NCN=C1O | 9.8 ± 0.6 |

* * *

CN/C(=C/P(C)S)CN

| product | reaction energy (kcal/mol) |
|---|---|
| C/[NH+]=C(/CN)CP(C)[S-] | 5.0 ± 0.6 |
| C.CNC(=C\N)/C=P/S | 22.9 ± 0.6 |
| C=C(CN)NC.CP=S | 22.1 ± 0.7 |

* * *

C[C@@H]1C[C@@](Cl)(Br)SS1

| product | reaction energy (kcal/mol) |
|---|---|
| Br.CC1C=C(Cl)SS1 | 15.5 ± 0.6 |
| CC1C=C(Br)SS1.Cl | 13.5 ± 0.6 |
| C/C=C\C(Cl)(Br)SS | 18.4 ± 0.6 |
| CC(CC(=S)Br)SCl | 13.2 ± 0.6 |

* * *

C=C1NCC1=S.NC(F)N=O

| product | reaction energy (kcal/mol) |
|---|---|
| C=C1NCC1(S)O/N=C(\N)F | -34.0 ± 0.8 |

* * *

CCC(C)(O)N(C)C#CC#N

| product | reaction energy (kcal/mol) |
|---|---|
| CCC(C)=O.CN=C=CC#N | 6.0 ± 0.8 |
| CCC(C)=O.CNC#CC#N | 11.2 ± 0.8 |
| C=C(O)CC.CN=C=CC#N | 17.7 ± 0.8 |
| C[C@@H]1[C@H](C#N)[C]N(C)[C@@]1(C)O | -5.2 ± 0.8 |
| CN1/C(=C/C#N)CCC1(C)O | -44.3 ± 0.8 |
| C.CCC(=O)N(C)C#CC#N | -1.7 ± 0.8 |

* * *

CC(C)(O)CC#CCO

| product | reaction energy (kcal/mol) |
|---|---|
| C=C=CCO.CC(C)=O | 12.9 ± 0.4 |
| C=C(C)O.C=C=CCO | 23.9 ± 0.4 |
| C=C=C(O)CC(C)(C)O | -2.9 ± 0.4 |
| C=C(C)CC#CCO.O | 17.6 ± 0.4 |
| CC(C)(O)C/C=C1\CO1 | 7.1 ± 0.4 |
| CC#CCO.CC(C)=O | 11.4 ± 0.4 |
| C.CC(=O)CC#CCO | 11.2 ± 0.4 |